Addition, calculated barrier (electronic energies, gas phase; relative to separate molecules; closed-shell steps only)

(barrier; eV)
FC1(Cl)C=CC1.NNCCNO → NN(CCNO)[C@@H]1CC[C@@]1(F)Cl: 3.34 ± 0.04
C/C(Br)=C(/N)F.N#CC(N)=S → C[C@@](Br)(SC(=N)C#N)[C@H](N)F: 2.06 ± 0.09
C=NCCO.CCPC(C)=O → CCPC(C)(O)C/N=C/CO: 1.58 ± 0.03
ClC1=CSCS1.[S-]C1=NC[O+]=C1 → SC1=NCOC1C1=C(Cl)SCS1: 0.06 ± 0.04
C/C(C=O)=C\Cl.NC(O)CCS → C[C@@](C=O)(CCl)SCC[C@@H](N)O: 2.12 ± 0.04
C/C(C=O)=C\Cl.NC(O)CCS → C[C@@H](C=O)[C@@H](Cl)SCC[C@@H](N)O: 2.00 ± 0.04